Reactions found by calculation (gas phase, electronic energies; reactants and products apart; closed-shell steps only)

COCC([CH2:3][C:2]#[CH:1])=[O:4]>>COCc1[cH:3][cH:2][cH:1][o:4]1
broken C3-H5; formed C1-O4, C2-H5
activation energy 256 ± 1 kJ/mol   ΔE -128 ± 1 kJ/mol

C#C[CH2:1]C(COC)=[O:2]>>C#C/[CH:1]=C(\COC)[OH:2]
broken C1-H3; formed O2-H3
activation energy 269 ± 1 kJ/mol   ΔE 12 ± 1 kJ/mol

COC[C:3]([CH2:2]C#[CH:1])=[O:4]>>COC[CH:3]1[CH:2]=C=[CH:1][O:4]1
broken C2-H5; formed C1-O4, C3-H5
activation energy 284 ± 1 kJ/mol   ΔE 169 ± 1 kJ/mol

C#CCC(=[O:1])[CH2:2]OC>>C#CC/C([OH:1])=[CH:2]\OC
broken C2-H3; formed O1-H3
activation energy 295 ± 1 kJ/mol   ΔE 40 ± 1 kJ/mol


CN/[CH:1]=[C:2](/C)OCF>>CN[C:1][CH:2](C)OCF
broken C1-H3; formed C2-H3
activation energy 284 ± 2 kJ/mol   ΔE 112 ± 2 kJ/mol

C[NH:1]/C=[C:2](/C)[O:3][CH2:4]F>>C/[N:1]=C/[C:2](C)([OH:3])[CH2:4]F
broken N1-H5, O3-C4; formed C2-C4, O3-H5
activation energy 300 ± 2 kJ/mol   ΔE -49 ± 2 kJ/mol

CN/C=[C:1](/[CH3:2])[O:3]CF>>CNC=[C:1]=[CH2:2].FC[OH:3]
broken C1-O3, C2-H4; formed O3-H4
activation energy 336 ± 2 kJ/mol   ΔE 143 ± 2 kJ/mol

CN/C=[C:1](/C)[O:2][CH2:3]F>>CN/C=[CH:1]/C.F[CH:3]=[O:2]
broken C1-O2, C3-H4; formed C1-H4
activation energy 397 ± 2 kJ/mol   ΔE -4 ± 2 kJ/mol


OC12CC(=[N:1]CO1)CN2[SH:2]>>OC12CC(=[NH+:1]CO1)CN2[S-:2]
broken S2-H3; formed N1-H3
activation energy 66 ± 3 kJ/mol   ΔE 30 ± 9 kJ/mol

SN1CC2=NC[O:3][C:2]1([OH:1])C2>>SN1C/C(=N/C[OH:3])C[C:2]1=[O:1]
broken O1-H4, C2-O3; formed O3-H4
activation energy 114 ± 4 kJ/mol   ΔE -171 ± 3 kJ/mol

S[N:3]1CC2=NCO[C:2]1([OH:1])C2>>S[NH:3]CC1=NCO[C:2](=[O:1])C1
broken O1-H4, C2-N3; formed N3-H4
activation energy 122 ± 3 kJ/mol   ΔE -166 ± 3 kJ/mol

O[C:1]12N(S)CC(=N[CH2:3][O:4]1)[CH2:2]2>>O[C:1](N(S)CC(N=[CH2:3])=[CH2:2])=[O:4]
broken C1-C2, C3-O4
activation energy 133 ± 3 kJ/mol   ΔE -141 ± 3 kJ/mol

OC12CC(=N[CH2:1]O1)[CH2:2][N:3]2S>>OC1([NH:3]S)CC(=[CH2:2])N=[CH:1]O1
broken C1-H4, C2-N3; formed N3-H4
activation energy 250 ± 3 kJ/mol   ΔE -152 ± 3 kJ/mol


NCC1(Br)N[CH2:1][S:2]1>>NCC(Br)([NH+]=[CH2:1])[S-:2]
broken C1-S2
activation energy 125 ± 2 kJ/mol   ΔE 74 ± 2 kJ/mol

NC[C:1]1(Br)NC[S:2]1>>NC/[C:1](Br)=[NH+]/C[S-:2]
broken C1-S2
activation energy 148 ± 2 kJ/mol   ΔE 98 ± 2 kJ/mol

NC[C:1]1(Br)NC[S:2]1>>NC/[C:1](Br)=[NH+]\C[S-:2]
broken C1-S2
activation energy 158 ± 2 kJ/mol   ΔE 109 ± 2 kJ/mol


CC(C)C1OC[NH:3][O:2][CH2:1]1>>CC(C)C1OC[NH+:3]([O-:2])[CH2:1]1
broken C1-O2; formed C1-N3
activation energy 252 ± 9 kJ/mol   ΔE 70 ± 3 kJ/mol

CC(C)C1C[O:1][NH:2][CH2:3]O1>>CC(C)C(C[OH:1])O[CH:3]=[NH:2]
broken O1-N2, C3-H4; formed O1-H4
activation energy 253 ± 9 kJ/mol   ΔE -148 ± 3 kJ/mol

CC(C)C1CO[NH:1][CH2:2][O:3]1>>CC(C)C(CO[N:1]=[CH2:2])[OH:3]
broken N1-H4, C2-O3; formed O3-H4
activation energy 269 ± 3 kJ/mol   ΔE 8 ± 3 kJ/mol

CC(C)[CH:1]1OCN[O:3][CH2:2]1>>CC(C)[C:1](OCN[OH:3])=[CH2:2]
broken C1-H4, C2-O3; formed O3-H4
activation energy 357 ± 3 kJ/mol   ΔE 40 ± 3 kJ/mol


C=C=[C:3]=C(C)[SH:4].OCO[CH:1]=[S:2]>>C=C=[C:3](C(C)=[S:4])[CH:1](OCO)[SH:2]
broken S4-H5; formed C1-C3, S2-H5
activation energy 114 ± 3 kJ/mol   ΔE -93 ± 3 kJ/mol

C=C=[C:3]=C(C)[SH:4].OCO[CH:1]=[S:2]>>C=C=[C:3](C(C)=[S:4])[S:2][CH2:1]OCO
broken S4-H5; formed C1-H5, S2-C3
activation energy 117 ± 3 kJ/mol   ΔE -71 ± 3 kJ/mol

C[C:4](S)=C=C=[CH2:3].OCO[CH:1]=[S:2]>>C[C@@:4]1(S)C#C[CH2:3][C@@H:1](OCO)[S:2]1
formed C1-C3, S2-C4
activation energy 128 ± 3 kJ/mol   ΔE 20 ± 3 kJ/mol

C=C=C=C(C)[SH:3].OCO[CH:1]=[S:2]>>C=C=C=C(C)[S:3][CH:1](OCO)[SH:2]
broken S3-H4; formed C1-S3, S2-H4
activation energy 130 ± 3 kJ/mol   ΔE -28 ± 3 kJ/mol

C[C:3](S)=C=C=[CH2:2].S=COC[OH:1]>>C[C:3](S)(C#C[CH3:2])[O:1]COC=S
broken O1-H4; formed O1-C3, H4-C2
activation energy 223 ± 4 kJ/mol   ΔE -79 ± 3 kJ/mol


CCCC(=[CH2:1])[N:2](C)[O:3][CH3:4]>>CCC/C([CH3:1])=[N:2]/C.[O:3]=[CH2:4]
broken N2-O3, C4-H5; formed C1-H5
activation energy 148 ± 3 kJ/mol   ΔE -102 ± 3 kJ/mol

C=C(CCC)[N:1]([CH3:2])[O:3]C>>C=C(CCC)[N:1]=[CH2:2].C[OH:3]
broken N1-O3, C2-H4; formed O3-H4
activation energy 231 ± 3 kJ/mol   ΔE -68 ± 3 kJ/mol

C=C([CH2:1]CC)[N:2](C)OC>>C=C([CH-:1]CC)[NH+:2](C)OC
broken C1-H3; formed N2-H3
activation energy 315 ± 3 kJ/mol   ΔE 242 ± 3 kJ/mol


C/C(C[CH2:1][F:2])=N/C[SiH:3](C)N>>C/C(C[CH3:1])=N/C[Si:3](C)(N)[F:2]
broken C1-F2, Si3-H4; formed C1-H4, F2-Si3
activation energy 274 ± 3 kJ/mol   ΔE -252 ± 3 kJ/mol

C/[C:1](CCF)=N/[CH2:2][SiH:3](N)[CH3:4]>>C[CH:1](CCF)N=[CH2:2].N[SiH:3]=[CH2:4]
broken C2-Si3, C4-H5; formed C1-H5
activation energy 290 ± 3 kJ/mol   ΔE 226 ± 3 kJ/mol

C[SiH](C/N=[C:1](/C)[CH2:2]CF)[NH2:3]>>C[SiH]1CN=[C:1](C)[NH:3]1.FC[CH3:2]
broken C1-C2, N3-H4; formed C1-N3, C2-H4
activation energy 352 ± 3 kJ/mol   ΔE 4 ± 3 kJ/mol

C/C(=N/[CH2:3][SiH](C)N)[CH2:1][CH2:2]F>>CC(/N=[CH:3]/[SiH](C)N)=[CH2:1].F[CH3:2]
broken C1-C2, C3-H4; formed C2-H4
activation energy 359 ± 3 kJ/mol   ΔE 111 ± 3 kJ/mol